Lowest calculated barriers found (gas phase, no zero-point energy; relative to separate molecules; from a machine-learned potential, ±0.03 eV)

C=P(C)(C)C.CN=C=S
* CN1C(=S)CP1(C)(C)C, ΔE -1.31 eV; Ea = 0.28 eV
* CN1CP(C)(C)(C)C1=S, ΔE -0.31 eV; Ea = 2.26 eV
* C=P(C)(C)N(C)C(C)=S, ΔE -0.90 eV; Ea = 2.52 eV
* C=P(C)(C)C/C(S)=N\C, ΔE -0.11 eV; Ea = 3.33 eV


Nc1ccc(CN=C=S)cc1.O=[O+][O-]
* N[C@]12C=CC(CN=C=S)=C[C@H]1OOO2, ΔE -1.05 eV; Ea = 0.38 eV